Substituent effects on [R]CC(=O)NO ([1,3] hydrogen shift), computed (electronic energies, gas phase; closed-shell steps only; lowest routes found; ±0.02 eV)

R = 2-oxopropyl: CC(=O)CCC(=O)NO → CC(=O)CC/C(O)=N\O

R,barrier relative to R = H / eV,reaction energy / eV
tert-butyl,-0.08,+0.18
trimethylsilyl,-0.03,+0.24
silyl,-0.02,+0.22
H,0.00,+0.23
ethyl,+0.01,+0.25
methyl,+0.01,+0.25
4-(trifluoromethyl)phenyl,+0.01,+0.21
cyclopropyl,+0.04,+0.23
chloromethyl,+0.05,+0.27
4-fluorophenyl,+0.05,+0.26
difluoromethyl,+0.05,+0.24
trifluoromethyl,+0.05,+0.22
fluoromethyl,+0.06,+0.27
phenyl,+0.07,+0.28
vinyl,+0.07,+0.27
methylthio,+0.08,+0.30
mercapto,+0.09,+0.26
4-pyridyl,+0.09,+0.24
benzyl,+0.10,+0.31
2-furyl,+0.10,+0.31
2-thienyl,+0.10,+0.29
aminomethyl,+0.11,+0.32
cyano,+0.12,+0.30
bromo,+0.13,+0.28
amino,+0.13,+0.37
2-oxopropyl,+0.14,+0.37
hydroxy,+0.14,+0.30
chloro,+0.17,+0.32
methoxymethyl,+0.17,+0.36
methoxycarbonyl,+0.18,+0.35
methoxy,+0.19,+0.39
dimethylamino,+0.20,+0.38
trifluoromethoxy,+0.27,+0.35
dihydroxyboryl,+0.35,+0.41
(R = H: 1.94 eV)